Calculated relative energies of isomers, kcal/mol (gas phase, electronic energies; best shapes found; from a machine-learned potential, ±0.8 kcal/mol)

CN/C(C(=O)S)=C(/C)S < CN/C(C(O)=S)=C(/C)S < C/[NH+]=C(\C(=O)[S-])C(C)S < C=C(S)/C(NC)=C(\O)S
0.0, 0.4, 2.4, 20.5

CN/C(C)=C(/C)C(=O)C(C)=S < C/N=C(\C)[C@@]1(C)S[C@H](C)C1=O < C/N=C(\C)C(C)C(=O)C(C)=S < C=C1[C@@H](C)C(=O)[C@H](C)SN1C < C/N=C(C)/C(C)=C(\O)C(C)=S
0.0, 0.1, 3.5, 3.7, 5.2